Addition, calculated barrier and reaction energy (electronic energies, gas phase; relative to separate molecules; closed-shell steps only)

barrier, reaction energy in eV
- N#C[C@H]1N[C@@H]1S.N/N=C/CO → N=N[C@H](CO)C(=N)[C@H]1N[C@@H]1S: 1.26 ± 0.03, -0.14 ± 0.03
- O=C(F)C1=CON1.[C-]#[N+]CNC=O → O=CNC/N=C\N1OC=C1C(=O)F: 1.74 ± 0.04, -0.99 ± 0.04
- C#CC(=C)SN.O/C=C\P → C=C(SN)C(=C)C(P)C=O: 1.30 ± 0.03, -1.79 ± 0.03
- CC(=O)OO.O=CO → O=C(CC(O)O)OO: 2.86 ± 0.01, 0.02 ± 0.01
- BrC(Br)C1CC1.CC(=C=S)N=O → C/C(=N/O)C(=S)C1(C(Br)Br)CC1: 1.44 ± 0.04, -1.73 ± 0.04
- CN(O)C(=O)Br.NC=C=C=C=O → CN(O/C(C#CO)=C\N)C(=O)Br: 1.98 ± 0.04, -0.52 ± 0.04
- CC1=NOCC1.N/C=C(/O)PCl → C[C@]1([C@H](N)C(=O)PCl)CCON1: 0.95 ± 0.04, -0.79 ± 0.04
- N#CCCC(=O)OO.O=CO → N#CC/C=C(\OO)OC(O)O: 2.04 ± 0.03, 1.24 ± 0.03
- CCC=C=S.C[C@H]1C[C@@]1(P)S → CC[C@H](C=S)P[C@@]1(S)C[C@@H]1C: 1.44 ± 0.03, -1.20 ± 0.03
- C1=NSCN1.[SiH3]CC(=S)Cl → [SiH3]CC(S)(Cl)N1C=NCS1: 1.30 ± 0.03, -0.28 ± 0.03
- CC(C)(N)C#N.CC1=CB1 → C[C@H]1B[C@@H]1NC(C)(C)C#N: 2.16 ± 0.03, 0.27 ± 0.03
- CC(=O)O.CP(C)CC(=O)OO → C=C(O)OC(O)(CP(C)C)OO: 2.19 ± 0.04, 1.37 ± 0.04
- Cl/C(Br)=C1\CO1.NC#CC(=O)O → N=C=C(C(=O)O)[C@]1([C@H](Cl)Br)CO1: 1.28 ± 0.04, -2.31 ± 0.04
- O=C(CCCl)OO.O=CO → O=C(CC(Cl)C(O)O)OO: 3.38 ± 0.03, -0.12 ± 0.03
- O=C(CCCl)OO.O=CO → O=COC(O)(CCCl)OO: 0.77 ± 0.03, 0.17 ± 0.03
- N.O=CCC(=O)OO → NC(O)CC(=O)OO: 1.18 ± 0.02, -0.67 ± 0.02
- C=C(Br)N(C)C.OC/C(O)=C/S → CN(C)[C@H](Br)C[C@](O)(C=S)CO: 1.14 ± 0.04, -1.21 ± 0.04
- O=CCC(=O)OO.S → O=C(CC(O)S)OO: 1.58 ± 0.02, -0.62 ± 0.02
- CC(=O)OO.O=CO → CC(=O)OOC(O)O: 1.49 ± 0.02, -0.04 ± 0.01
- ClC1CNN1.S=C1CN1 → [S-]C1([NH+]2NCC2Cl)CN1: 0.16 ± 0.03, -0.54 ± 0.03
- C=NC(=O)F.C[C@H]1C[C@]12NS2 → C[C@@]1(C/N=C(\O)F)C[C@]12NS2: 2.14 ± 0.03, -0.93 ± 0.03
- C=CCOC=N.S=CCCl → N=COCCCC(Cl)C=S: 3.02 ± 0.03, -1.16 ± 0.03
- C#CC1(N)CN1.CC1CNB1N → C=C(NB1NC[C@H]1C)[C@]1(N)CN1: 3.48 ± 0.04, -1.68 ± 0.04
- C=P(C)(C)C.CC(=O)OO → CC([O-])(C[P+](C)(C)C)OO: 0.00 ± 0.03, -0.43 ± 0.03
- C=N/C(N)=C/N.CCC(=O)SC → CCC(=O)SCC/N=C(/N)CN: 1.86 ± 0.04, -1.25 ± 0.04